Isomers by computed energy, kJ/mol (gas phase, no zero-point energy; best shapes found; machine-learned potential)

isomer,energy
C/C(O)=C/C(=O)C(F)(F)F,0
CC(=O)/C=C(\O)C(F)(F)F,1 ± 3
CC1=CC(O)(C(F)(F)F)O1,129 ± 3
CC(O)=C=C(O)C(F)(F)F,148 ± 3

isomer,energy
CC1CNCC1=O,0
CC1=C(O)CNC1,47 ± 2
CNCC(C)=C=O,96 ± 2
C=NC/C(C)=C/O,106 ± 2

isomer,energy
NC(=O)CC(=O)CC=O,0
NC(=O)C/C(O)=C\C=O,0
NC(=O)CC(=O)/C=C/O,8 ± 3
NC1=CC(=O)CC(O)O1,16 ± 3
N=C1CC(=O)CC(O)O1,38 ± 3
N=C(O)CC(=O)/C=C/O,64 ± 3

isomer,energy
FCC1CCS1,0
F/C=C/CCS,12 ± 2
FC[C@H]1C[C@@H]1S,35 ± 2

isomer,energy
CC1SNC1=O,0
CC(=C=O)SN,50 ± 2
C[C-]1[S+]2NC12O,103 ± 2
C/C=C(\[O-])[NH+]=S,141 ± 9

isomer,energy
C#CC(=S)/C(=C/S)ON=C,0
C#CC(=S)C1(C=S)CNO1,79 ± 3
C1=C[C@H]2SSC=1[C@]21CNO1,202 ± 3